[1,2] hydrogen shift: 12 computed examples (electronic energies, gas phase; closed-shell steps only)

(reaction energy; kJ/mol)
- C=NC(C)(/C=C(/C)N)CBr → [CH]NC(C)(/C=C(/C)N)CBr: +159 ± 3
- CC(C)(C)C(Cl)CC[O-] → CC(C)(C)C(Cl)C[CH-]O: +139 ± 3
- C=C(C=N)C(N)C=O → C=C(C=N)C(=[NH2+])C[O-]: +220 ± 3
- CC#CC(Cl)CC[O-] → CC#CC(Cl)C[CH-]O: +137 ± 2
- CCN(N)C#C/C(C)=N/O → CCN(N)C#C/C(C)=[NH+]/[O-]: +29 ± 3
- Cn1[nH]cc(O)c1=O → C[NH+]1N=CC(O)=C1[O-]: +103 ± 2
- COc1ccc(C(Cl)CC[O-])cc1 → COc1ccc(C(Cl)C[CH-]O)cc1: +163 ± 4
- CC(=O)OC(Cl)CC[O-] → CC(=O)OC(Cl)C[CH-]O: +149 ± 3
- CC1(C)N=CC(F)N1 → CC1(C)N[C]C(F)N1: +150 ± 2
- C=CC(O)C#COC(=C)CN → C=C/C(O)=C/[C]OC(=C)CN: -20 ± 3
- C1NC2=C1CS2 → [CH-]1[NH+]=C2SCC12: +28 ± 2
- [O-]CCC(Cl)Br → O[CH-]CC(Cl)Br: +135 ± 2